Ring closure (ring of 4), calculated reaction energy (electronic energies, gas phase; closed-shell steps only)

(reaction energy; kJ/mol)
CC(/C=C\O)=C/CCl>>CC1=C[C@H](O)[C@H]1CCl  45 ± 2
C=C(O)C(N)=C=O>>NC1=C(O)CC1=O  -41 ± 2
C/C(F)=N/C1=CCCO1>>C[C@]1(F)N=C2OCC[C@H]21  75 ± 3
C=C=C(Br)/C(=C\C)CF>>C=C1C(Br)=C(CF)C1C  -37 ± 3
C=C(C#N)C(=O)C(=O)Cl>>N#CC1=C(C(=O)Cl)OC1  83 ± 3
C=C1C(F)=CN=NC1(O)O>>OC1(O)C2=C(F)C=NN1C2  260 ± 3
C=C/N=C/C(C)N>>C[C@H](N)[C@@H]1CC=N1  27 ± 2
C=CC1=C=C(CCl)CCN1C>>CN1CCC(CCl)=C2CC=C21  -102 ± 3
C=C=N/C(C)=C\C(C)(C)SN>>C=C1N=C(C)C1C(C)(C)SN  -24 ± 3
C/C=C(/C)C=C(O)O>>CC1=CC(O)(O)C1C  36 ± 1